Isomers, calculated energies in kcal/mol (gas phase, electronic energies; best shapes found; ±0.6 kcal/mol)

isomer,energy
CNCC(=C=S)C(N)Cl,0
SC1=C(CNCl)CNC1,10
CNCC(=C=S)CNCl,27

isomer,energy
CC(C)=C=CN=C=O,0
CC#C/C=N\C(C)=O,10
CC1=C=CN=C(C)O1,30